Computed barriers and reaction energies (electronic energies, gas phase; relative to separate molecules; ±0.03 eV)

reactant: CC(=O)/[CH:1]=[CH:2]\CCl.C[BH:3]C
product: CC(=O)[CH2:1][CH:2](CCl)[B:3](C)C
bonds: broken B3-H4; formed C1-H4, C2-B3
barrier: 0.30 eV
reaction energy: -1.42 eV

reactant: CC(=O)/[CH:1]=[CH:2]\CCl.C[BH:3][CH3:4]
product: CC(=O)[C@@H:1]([C@@H:2](CCl)[BH:3]C)[CH3:4]
bonds: broken B3-C4; formed C1-C4, C2-B3
barrier: 0.98 eV
reaction energy: -0.91 eV

reactant: C[BH:3]C.C[C:1](/C=C\CCl)=[O:2]
product: C[C:1](/C=C\CCl)([OH:2])[B:3](C)C
bonds: broken B3-H4; formed C1-B3, O2-H4
barrier: 1.87 eV
reaction energy: -0.68 eV